Calculated relative energies of isomers, kcal/mol (gas phase, electronic energies; best shapes found)

C=C(C)C(=S)C(C)=O  0.0
C=CC(=S)C(=C)OC  23.6 ± 0.6
C=C=C(S)C(=C)OC  38.7 ± 0.6
C#C/C(S)=C(/C)OC  40.5 ± 0.6
C=C=C1SC1(C)OC  45.3 ± 0.6
C=C1C(=S)C1(C)OC  54.0 ± 0.6
C=C=C([S-])/C(C)=[O+]/C  66.3 ± 2.1